Isomers by computed energy, kJ/mol (gas phase, no zero-point energy; best shapes found; ±1.8 kJ/mol)

isomer,energy
CC(=O)CSC(=O)F,0
CC(=O)COC(F)=S,80
CC(C=O)OC(F)=S,95
CC1(SC(=O)F)CO1,110
CC1(OC(F)=S)CO1,174

---

isomer,energy
CC(C)(O)CC#[NH+],0
CC(C[OH2+])CC#N,30
CC(C)([OH2+])CC#N,32

---

isomer,energy
C=C1OC(=O)[C@@H](C)[C@H]1CC,0
CCC(C(C)=O)C(C)=C=O,81
C=C=C(CC)C(C)C(=O)O,90
C#C[C@H](CC)[C@H](C)C(=O)O,95
C=C(O)C(CC)C(C)=C=O,127
C=C(/C=C/C)O/C(O)=C/C,167

---

isomer,energy
CCCS[SiH2]O,0
CC(CS)[SiH2]O,71
CC(S)C[SiH2]O,71
CCC[SH+][SiH2][O-],173